Calculated relative energies of isomers, kcal/mol (electronic energies, gas phase; best shapes found; machine-learned potential)

isomer,energy
C#CCN,0.0
C=C1CN1,6.4 ± 0.3
[C-]1=C[NH2+]C1,59.1 ± 0.3

isomer,energy
FC1=C(Br)[C@H]2CC[C@@H]1SN2,0.0
F/C(=C\Br)C1CCC=NS1,6.0 ± 0.7
C=C[C@@H]1SNC=C(Br)[C@H]1F,11.4 ± 0.7

isomer,energy
BS/C=N/CCC(C)=O,0.0
[BH3-]SC1=[NH+]CC=C(C)O1,6.7 ± 0.7
[BH3-][S+]=C=NCCC(C)=O,19.3 ± 0.6
[BH3-][S+]=C=NC/C=C(/C)O,31.0 ± 0.6

isomer,energy
CNC(=O)C(=N)S,0.0
CNC(=O)SC=N,6.3 ± 0.5
CNC(=O)C1NS1,23.8 ± 0.5
C/N=C(/O)C1NS1,40.1 ± 0.5
CN/C(O)=C1\NS1,63.5 ± 0.5

isomer,energy
O=C1SCC(O)=C1F,0.0
O=C1CC(F)=C(O)S1,8.1 ± 0.6
O=C=C(F)CC(O)=S,33.4 ± 0.6
O=C1S[C@]2(O)C[C@]12F,36.5 ± 0.6

isomer,energy
CC/C(=C\C(=O)Br)C1CN1,0.0
CCC(=C/C=N)/C=C(\O)Br,0.7 ± 0.7
CCC(=C=C(O)Br)C1CN1,36.0 ± 0.7

isomer,energy
CC(=N)/C=C(\C)OCP,0.0
CC(=N)/C=C(/C)OCP,2.5 ± 0.6
CC(N)=C=C(C)OCP,17.3 ± 0.6

isomer,energy
CC#C/C(C=O)=N/S,0.0
CC#C/C(=C/O)N=S,8.6 ± 2.1
C=C=C=C(CO)N=S,31.9 ± 2.1

isomer,energy
CCC(C)(N)C(C)=O,0.0
CCC(C)(O)C(C)=N,5.0 ± 0.6
C=C(CC)C(C)(N)O,11.1 ± 0.6
CC(N)(O)C1(C)CC1,15.0 ± 0.6
CC[C@]1(C)O[C@]1(C)N,16.4 ± 0.6
C=C(C)C(C)(N)OC,20.3 ± 0.6

isomer,energy
CCCC/C(C)=C/C=N,0.0
CCC/C=C(C)/C=C/N,0.7 ± 0.6
C=C(/C=C\N)CCCC,3.5 ± 0.6
CC[C@H]1C[C@]1(C)/C=C/N,10.8 ± 0.6
CCCCC(C)=C=CN,18.3 ± 0.6
C=C(CCCC)C1CN1,20.5 ± 0.6